Substituent effects on [R]COC(=S)CCl ([1,3] hydrogen shift), computed (electronic energies, gas phase; closed-shell steps only; lowest routes found; from a machine-learned potential, ±0.6 kcal/mol)

R = acetamido: CC(=O)NCOC(=S)CCl → CC(=O)NCO/C(S)=C\Cl

R,barrier / kcal/mol,reaction energy / kcal/mol
dimethylphosphino,58.6,16.5
H,58.6,16.4
hydroxy,60.7,17.8
2-oxopropyl,60.5,15.4
acetamido,62.4,15.4